Isomers by computed energy, kJ/mol (electronic energies, gas phase; best shapes found; machine-learned potential, ±2 kJ/mol)

isomer,energy
C[C@H]1CS[C@H](N)O1,0
CC(=O)CSCN,4
CC(O)CSC=N,25
CC1CSCNO1,155
C=NOC(C)CS,184
CC1CSC[NH+]1[O-],215
C=CCSCNO,220